Easiest reactions found, calculated (gas phase, no zero-point energy; reactants and products apart; closed-shell steps only)

reaction, reaction energy, barrier (kJ/mol)
C=C/C=C/OC.OCCCF -> C=CCC(OC)OCCCF | -66 ± 3 | 203 ± 3
C=C/C=C/OC.OCCCF -> COC/C=C\CC(O)CCF | -70 ± 3 | 246 ± 9
C=C/C=C/OC.OCCCF -> C/C=C\[C@@H](OC)[C@@H](F)CCO | -82 ± 3 | 247 ± 9
COCC[OH+][BH-](C)C -> CB(C)O.CCOC | -177 ± 2 | 265 ± 3
COCC[OH+][BH-](C)C -> C=COC.C[BH-](C)[OH2+] | +57 ± 2 | 292 ± 2
COCC[OH+][BH-](C)C -> C=C[OH+][BH-](C)C.CO | +82 ± 2 | 332 ± 2
COCC[OH+][BH-](C)C -> CBO.CCCOC | -131 ± 2 | 334 ± 2